Computed reactions and their energies (gas phase, no zero-point energy; products apart; closed-shell steps only; ±0.6 kcal/mol)

reaction, reaction energy (kcal/mol)
CC1CCNNS1 -> CC([S-])CC[NH+]=N | 32.2
CC1CCNNS1 -> CC1CCNS1=N | 5.6
CC1CCNNS1 -> C/C=C/CN[NH2+][S-] | 28.6
CC1CCNNS1 -> C=NNSC(C)C | 12.5
O=S(=O)(O)CCCO -> O=S1(O)(O)CCCO1 | 39.0
O=S(=O)(O)CCCO -> CCCO.O=S(=O)=O | 27.2
O=S(=O)(O)CCCO -> C=CCS(=O)(=O)O.O | 12.3
O=S(=O)(O)CCCO -> O=S(O)(O)=CCCO | 46.0
O=S(=O)(O)CCCO -> O.O=S(=O)=CCCO | 41.6
O=S(=O)(O)CCCO -> C=CO.C=S(=O)(O)O | 69.5